Lowest calculated barriers found (gas phase, electronic energies; relative to separate molecules; from a machine-learned potential, ±4 kJ/mol)

NC(=O)Cc1ccc(Cl)cc1.[SiH4]

| product | barrier (kJ/mol) | reaction energy (kJ/mol) | kind |
|---|---|---|---|
| NC(Cc1ccc(Cl)cc1)O[SiH3] | 145 | -107 | addition |
| NC(=O)CC1=CCC(Cl)=CC1[SiH3] | 202 | +8 | addition |
| NC(=O)C[C@]1([SiH3])C=C[C@H](Cl)C=C1 | 220 | +19 | addition |